Calculated reactions (electronic energies, gas phase; reactants and products apart; closed-shell steps only; ±3 kJ/mol)

reactant: C[NH:1][N:2](C)[CH:3](SN)[C:4](C)=O
product: C/[N:2]=[CH:3]/SN.C[NH:1][C:4](C)=O
bonds: broken N1-N2, C3-C4; formed N1-C4
reaction energy: -96 kJ/mol
barrier: 265 kJ/mol

reactant: CNN(C)[CH:1](SN)C(C)=[O:2]
product: CNN(C)/[C:1](SN)=C(\C)[OH:2]
bonds: broken C1-H3; formed O2-H3
reaction energy: 24 kJ/mol
barrier: 291 kJ/mol

reactant: CC(=O)C(SN)[N:3](C)[NH:2][CH3:1]
product: CC(=O)C(SN)[NH:3]C.[CH2:1]=[NH:2]
bonds: broken C1-H4, N2-N3; formed N3-H4
reaction energy: -6 kJ/mol
barrier: 319 kJ/mol

reactant: C1CN([OH:1])CO1.O=[C:2]1CN=[CH:3]1
product: O=[C:2](CN=[CH2:3])[O:1]N1CCOC1
bonds: broken O1-H4, C2-C3; formed O1-C2, H4-C3
reaction energy: -146 kJ/mol
barrier: 206 kJ/mol

reactant: COC1=[C:1](Cl)[NH:2]1.N/C(=C/Cl)[CH:4]=[NH:3]
product: COC1=[N:2][C@:1]1(Cl)[C@@H:4](/C(N)=C\Cl)[NH2:3]
bonds: broken N2-H5; formed C1-C4, H5-N3
reaction energy: -278 kJ/mol
barrier: -1 kJ/mol

reactant: COC1=[C:1](Cl)[NH:2]1.N=C/[C:3](N)=[CH:4]\Cl
product: COC1=[N:2][C@:1]1(Cl)[C@H:4](Cl)[C@H:3](N)C=N
bonds: broken N2-H5; formed C1-C4, H5-C3
reaction energy: -267 kJ/mol
barrier: 32 kJ/mol